Easiest reactions found, calculated (gas phase, no zero-point energy; relative to separate molecules; machine-learned potential)

Start: C#CCCN=C=N.P

| product | barrier (kcal/mol) | reaction energy (kcal/mol) | kind |
|---|---|---|---|
| C=C(P)CCN=C=N | 49.0 ± 2.1 | -36.9 ± 0.6 | addition |
| C#CCCNC(=N)P | 49.6 ± 0.6 | -23.0 ± 0.6 | addition |
| N=C=NCCC1CP1 | 53.0 ± 2.1 | -40.2 ± 0.6 |  |
| C#CCCN(P)C=N | 56.4 ± 0.6 | -24.5 ± 0.6 | addition |